Calculated reactions (gas phase, electronic energies)

Start: OC(Cl)CN1CO1
→ Cl.O=CCN1CO1: activation energy 37.2 ± 0.5 kcal/mol  (loss of hydrogen chloride)
→ O=CNCC(O)Cl: activation energy 38.0 ± 2.1 kcal/mol
→ C=NCO.O=CCl: activation energy 38.9 ± 0.5 kcal/mol
→ Cl.O/C=C/N1CO1: activation energy 48.6 ± 0.5 kcal/mol  (loss of hydrogen chloride)
→ OC/N=C/C(O)Cl: activation energy 49.5 ± 2.1 kcal/mol
→ C=O.N=CC(O)Cl: activation energy 60.3 ± 0.5 kcal/mol  (loss of formaldehyde)
→ OC(CCl)N1CO1: activation energy 68.1 ± 0.5 kcal/mol